Isomers by computed energy, kcal/mol (gas phase, no zero-point energy; best shapes found; machine-learned potential)

isomer,energy
CC(=O)CC/C(CCO)=N/O,0.0
C/C(O)=C\C/C(CCO)=N/O,11.2 ± 0.8
C=C(O)CC/C(CCO)=N/O,12.3 ± 0.8

isomer,energy
CC/C=C\CSN(O)C(C)=O,0.0
CO[C@@]1(C)[C@H]2CCON1SC2,5.2 ± 0.8
C=C[C@H]1CSN(O)[C@@]1(C)OC,14.8 ± 0.8
C=C[C@@H](CS)[C@@](C)(N=O)OC,29.4 ± 0.8
C=CC(CSNO)C(=C)OC,31.6 ± 0.8

isomer,energy
CC(C)=NO,0.0
CC(C)=[NH+][O-],10.9 ± 0.3
C=C(C)NO,15.2 ± 0.3

isomer,energy
CN(N)COC=O,0.0
NN1COC(O)C1,5.4 ± 0.5
NN(CO)CC=O,9.9 ± 0.5